Calculated barriers (electronic energies, gas phase; relative to separate molecules; ±2 kJ/mol)

C1CC1[CH:1]=[NH:2].C[NH:3]C>>C[N:3](C)[CH:1](C1CC1)[NH2:2]
broken N3–H4; formed C1–N3, N2–H4
barrier 155 kJ/mol

C[NH:3]C.N=[CH:1][CH:2]1CC1>>C1C[CH2:2]1.C[N:3](C)[CH:1]=N
broken C1–C2, N3–H4; formed C1–N3, C2–H4
barrier 292 kJ/mol